Isomers, calculated energies in kcal/mol (electronic energies, gas phase; best shapes found; ±0.6 kcal/mol)

C/C=C(\C)CCC[SiH3] < CCC/C(C)=C(/C)[SiH3] < CCC[C@@]1(C)[SiH2][C@@H]1C
0.0, 0.2, 12.3